Computed reactions, easiest found (electronic energies, gas phase; relative to the pair in contact; products in contact; ±3 kJ/mol)

Reactant: BrC1=CC1.C=[N+]([O-])[O-]
Product: C=[N+]([O-])OC1=CC1.[Br-]
Barrier: 92 kJ/mol
Reaction energy: -75 kJ/mol